Easiest reactions found, calculated (electronic energies, gas phase; reactants and products apart; closed-shell steps only)

**C=C(S)N=N.NO[C@H]1N[C@H]1O**
  N/N=C(/S)CO[C@@H]1N[C@@H]1ON   activation energy 32 ± 1 kcal/mol, ΔE -15 ± 1 kcal/mol
  N/N=C(/S)C[C@]1(ON)N[C@H]1O   activation energy 47 ± 1 kcal/mol, ΔE -32 ± 1 kcal/mol

**C/N=C1/CC=C(C)C(CN)C1**
  C/N=C1\CC=C(C)CC1.C=N   activation energy 52 ± 1 kcal/mol, ΔE 23 ± 1 kcal/mol
  C/N=C1/CC=C(C)CC1.C=N   activation energy 106 ± 1 kcal/mol, ΔE 24 ± 1 kcal/mol

**CO[C@H]1C[C@H]2CC[C@@H]1N2**
  CO[C@@H](C)[C@@H]1CCC=N1   activation energy 77 ± 2 kcal/mol, ΔE 3 ± 1 kcal/mol
  C1=C[C@@H]2CC[C@H]1N2.CO   activation energy 113 ± 1 kcal/mol, ΔE 23 ± 1 kcal/mol

**C=C1NCC1(C#CN)NC**
  CN[C@]12CN[C@@]1(C)C2=C=N   activation energy 38 ± 1 kcal/mol, ΔE 6 ± 1 kcal/mol
  C#CNCC(=C=CN)NC   activation energy 62 ± 1 kcal/mol, ΔE 9 ± 1 kcal/mol